Computed reactions, easiest found (gas phase, no zero-point energy; products apart)

CCC1([SiH3])CN(C)O1
  CCC1(O[SiH3])CN1C   barrier 34.2 ± 2.1 kcal/mol, ΔE -58.4 ± 0.6 kcal/mol
  C=NC.CCC(=O)[SiH3]   barrier 35.4 ± 2.1 kcal/mol, ΔE -26.3 ± 0.6 kcal/mol
  CCC1CN(C)O[SiH2]1   barrier 43.0 ± 0.6 kcal/mol, ΔE -53.0 ± 0.6 kcal/mol